Ring opening, calculated (gas phase, no zero-point energy)

reaction energy in kcal/mol
CSC1=CNC1=O → CSC(=C=O)C=N: -8.3 ± 0.5
CC1(O)CC(C=O)=N1 → C=C(C=O)/N=C(\C)O: -17.7 ± 0.6
BC(O)=C=C1CN1 → [BH2-]=C(O)C#C[NH+]=C: 12.5 ± 2.1
F[C@@]12CC(=S)[C@@H]1N2 → FC1=[NH+]C=C([S-])C1: -14.7 ± 0.5
CC1CON(CO)S1 → CC(C[O-])/[S+]=N/CO: 35.6 ± 2.1
C=C[C@@H]1[C@H](N)[C@H]1C(=S)OC → C=CC(C=[NH2+])/C=C(/[S-])OC: 32.9 ± 0.7
CC1CC(N)=C1F → C=C(N)/C(F)=C/C: -9.4 ± 0.5
CCC1(C)C=CS1 → CC/C(C)=C\C=S: -5.6 ± 0.5
C=CC1(P(C)C)CN1 → C=C[C-]([NH+]=C)P(C)C: 11.4 ± 0.6
CN/C(SC)=C1\NOC[SiH2]1 → C/[NH+]=C(/SC)C(=N)[SiH2]C[O-]: 25.4 ± 2.1
O[C@@H](CS)[C@H](F)N1NN1 → N=[N+]([NH-])[C@@H](F)[C@@H](O)CS: -22.5 ± 0.6
C=CC1(C)CN1C → C=C[C-](C)[N+](=C)C: 12.2 ± 0.5
F[C@@H](Br)[C@]1(F)NS1 → F/C(=[NH+]\[S-])C(F)Br: 4.0 ± 0.5
CC1=C(P2CN2C)C1 → C=[N+](C)[P-]C1=C(C)C1: 8.8 ± 0.6
CC1=NC(=C=C=C=S)CO1 → C=C(C#CC#[S+])/N=C(/C)[O-]: 41.5 ± 2.1